Calculated reactions, lowest barriers found (electronic energies, gas phase; products in contact; ±0.7 kcal/mol)

{
 "reactant": "C#CC/C(Cl)=[O+]/C(C)(C)C",
 "reactions_kcal_mol": [
  {
   "product": "C#CC/C(Cl)=[O+]/CC(C)C",
   "reaction_energy": 6.0,
   "barrier": 24.9
  },
  {
   "product": "C#CC(Cl)/C=[O+]/C(C)(C)C",
   "reaction_energy": 8.5,
   "barrier": 45.1
  },
  {
   "product": "C=C=C/C(Cl)=[O+]/C(C)(C)C",
   "reaction_energy": -12.4,
   "barrier": 52.4
  },
  {
   "product": "CC1(C)CC[C@]23C[C@@]2(Cl)[O+]13",
   "reaction_energy": 18.0,
   "barrier": 61.3
  },
  {
   "product": "C.C#C/C=C(\\Cl)[O+]=C(C)C",
   "reaction_energy": 21.4,
   "barrier": 68.8,
   "type": "loss of methane"
  }
 ]
}